C=CCC=N with 4 partners: lowest computed barriers found (gas phase, electronic energies; relative to separate molecules; machine-learned potential, ±3 kJ/mol)

| partner | products | barrier (kJ/mol) | reaction energy (kJ/mol) |
|---|---|---|---|
| phenol | C=CC[C@@H](N)[C@H]1C=CC=CC1=O | 64 | -7 |
| furan | N=CC[C@@H]1C[C@H]2C=C[C@@H]1O2 | 102 | -56 |
| methanethiol | C=CCC(N)SC | 116 | -83 |
| vinyl alcohol | CC(CC=N)CC=O | 117 | -144 |